Computed reactant, transition state and product (gas phase, no zero-point energy; machine-learned potential, ±3 kJ/mol)

CNCC1=CCC(=O)N1 → CNCC1=CCC(O)=N1 ([1,3] hydrogen shift)

Reactant (Å):
C -2.54 -0.01 0.59
N -1.74 1.17 0.29
C -0.78 0.93 -0.78
C 0.45 0.25 -0.27
C 0.87 0.04 0.98
C 2.19 -0.68 0.93
C 2.44 -0.86 -0.56
O 3.38 -1.40 -1.10
N 1.37 -0.28 -1.19
H -3.08 -0.40 -0.28
H -1.89 -0.80 0.98
H -3.26 0.24 1.37
H -2.34 1.93 0.03
H -0.49 1.89 -1.21
H -1.20 0.33 -1.60
H 0.35 0.37 1.87
H 3.01 -0.13 1.37
H 2.17 -1.66 1.41
H 1.27 -0.27 -2.19

Transition state (Å), 219 kJ/mol above it:
C -2.57 0.02 0.64
N -1.77 1.19 0.33
C -0.83 0.96 -0.75
C 0.40 0.27 -0.27
C 0.85 0.05 0.98
C 2.17 -0.68 0.91
C 2.33 -0.80 -0.57
O 3.17 -1.29 -1.40
N 1.32 -0.26 -1.22
H -3.11 -0.38 -0.23
H -1.92 -0.77 1.02
H -3.29 0.26 1.42
H -2.38 1.96 0.08
H -0.54 1.92 -1.18
H -1.26 0.36 -1.57
H 0.34 0.36 1.88
H 3.00 -0.12 1.34
H 2.15 -1.66 1.38
H 2.14 -0.74 -2.13

Product (Å), at 45 kJ/mol:
C -2.60 0.05 0.75
N -1.81 1.23 0.44
C -0.91 1.01 -0.69
C 0.34 0.30 -0.28
C 0.82 0.05 0.94
C 2.12 -0.67 0.77
C 2.17 -0.73 -0.72
O 3.20 -1.31 -1.35
N 1.18 -0.19 -1.33
H -3.14 -0.35 -0.11
H -1.95 -0.74 1.13
H -3.32 0.29 1.53
H -2.43 2.00 0.22
H -0.63 1.98 -1.11
H -1.38 0.44 -1.50
H 0.37 0.33 1.88
H 2.98 -0.13 1.17
H 2.14 -1.67 1.20
H 3.03 -1.23 -2.29

Changing bonds at start, saddle and product (Å; atoms numbered as listed): N9–H19 1.00, 1.32, 2.33; O8–H19 2.63, 1.37, 0.96


C1=CCC2CCSC=1O2 → C#CC(=O)SCCC=C

Reactant (Å):
C -0.02 -0.38 2.06
C -0.76 0.72 1.96
C -0.78 1.37 0.59
C 0.32 0.77 -0.32
C -0.20 -0.40 -1.18
C 0.82 -1.53 -1.28
S 1.07 -2.29 0.37
C 0.90 -0.74 1.16
O 1.46 0.31 0.45
H -1.21 1.25 2.79
H -0.60 2.43 0.74
H -1.74 1.28 0.08
H 0.74 1.55 -0.96
H -1.12 -0.80 -0.75
H -0.44 -0.04 -2.18
H 1.78 -1.17 -1.65
H 0.47 -2.33 -1.93

Transition state (Å), 121 kJ/mol above it:
C 0.34 -0.25 2.25
C -0.59 0.62 2.09
C -0.87 1.30 0.53
C -0.01 0.92 -0.55
C -0.26 -0.32 -1.36
C 0.77 -1.45 -1.26
S 0.82 -2.22 0.39
C 1.17 -0.66 1.19
O 1.87 0.16 0.58
H -1.30 1.07 2.76
H -0.83 2.36 0.75
H -1.89 0.94 0.39
H 0.75 1.60 -0.88
H -1.24 -0.73 -1.09
H -0.31 -0.02 -2.41
H 1.77 -1.10 -1.51
H 0.50 -2.25 -1.94

Product (Å), at -74 kJ/mol:
C 0.60 -0.31 2.89
C 0.30 -0.30 4.06
C -1.37 1.67 -0.89
C -0.26 1.07 -1.34
C -0.23 -0.32 -1.89
C 0.63 -1.27 -1.06
S 0.00 -1.54 0.61
C 0.94 -0.34 1.49
O 1.79 0.37 1.00
H 0.04 -0.28 5.09
H -1.34 2.67 -0.50
H -2.32 1.16 -0.91
H 0.69 1.59 -1.28
H -1.25 -0.71 -1.95
H 0.17 -0.31 -2.90
H 1.65 -0.89 -0.95
H 0.67 -2.26 -1.52

Bond lengths, start to saddle to product (Å; atoms in order): C2–C3 1.52, 1.73, 5.58; C4–O9 1.46, 2.32, 3.19